Computed reactions and their energies (electronic energies, gas phase; relative to separate molecules; products apart, ions in contact; ±2 kJ/mol)

Reactions of CC(N)(Cl)C(=S)Cl

| product | reaction energy (kJ/mol) | kind |
|---|---|---|
| CC(=[NH2+])C([S-])(Cl)Cl | 73 | [1,2] shift of a group |
| CC(=N)C(=S)Cl.Cl | 61 | loss of hydrogen chloride |
| C/C(N)=C(/Cl)SCl | -3 | [1,3] shift of a group |
| C[C@]1(Cl)S[C@@]1(N)Cl | 28 |  |

Reactions of C=C1CCC1(CO)CS

| product | reaction energy (kJ/mol) | kind |
|---|---|---|
| C=S.CC1=C(CO)CC1 | 122 |  |
| C[C@]12CC[C@@]1(CO)CS2 | -23 |  |
| C[C@]12CC[C@@]1(CS)CO2 | 20 |  |
| C=C1CCC1CO.C=S | 125 |  |
| C=C1CCC1CS.C=O | 92 | loss of formaldehyde |

Reactions of CC(C)=C(F)C1=CC2CN12

| product | reaction energy (kJ/mol) | kind |
|---|---|---|
| CC(C)=C(F)C1=NCC=C1 | -220 | ring opening |
| C=C(C)/C(F)=C1\CC2CN12 | -19 | [1,5] hydrogen shift |
| CC(C)=C(F)C1=NC=CC1 | -219 |  |

Reactions of C[SiH2]OC(C)=C=C=O

| product | reaction energy (kJ/mol) | kind |
|---|---|---|
| C[SiH2]OC#CC(C)=O | 63 | [1,5] shift of a group |
| CC#CC=O.C[SiH]=O | 162 |  |
| CC1=CC[SiH2]O1.[C-]#[O+] | -66 | loss of carbon monoxide |
| C=C=C=C=O.C[SiH2]O | 136 |  |

Reactions of N[C@H]1C[C@H](C=S)O1

| product | reaction energy (kJ/mol) | kind |
|---|---|---|
| C=CN.O=CC=S | 50 | retro-[2+2] cycloaddition |

Reactions of C[C@H]1C(S)=N[C@@]1(C)F

| product | reaction energy (kJ/mol) | kind |
|---|---|---|
| C[C@H]1C(=S)N[C@@]1(C)F | -56 | [1,3] hydrogen shift |
| C/C=C(S)\N=C(/C)F | -9 | ring opening |
| C=C1N=C(S)C1C.F | 85 | loss of hydrogen fluoride |
| CCC(C)(F)N=C=S | -88 |  |
| CCC(=S)/N=C(\C)F | -43 |  |

Reactions of BCCC1=CC1.C=CC#CNC

| product | reaction energy (kJ/mol) | kind |
|---|---|---|
| BCC[C@H]1C[C@@H]1C(=C=NC)C=C | -266 | addition |
| BCC[C@H]1C[C@@H]1C(=C=C=C)NC | -209 | addition |

Reactions of CSC1=C(O)C1.Clc1cc(Cl)sn1

| product | reaction energy (kJ/mol) | kind |
|---|---|---|
| CS[C@]12C[C@@]1(O)N1S[C@@]2(Cl)C=C1Cl | -37 | [4+2] cycloaddition |
| CS[C@]1([C@]2(Cl)CC(Cl)=NS2)CC1=O | -118 | addition |
| CSC1([n+]2ccc(Cl)s2)C=C1O.[Cl-] | -24 |  |